Computed reactions and their energies (electronic energies, gas phase; reactants and products apart; closed-shell steps only)

CCC(O)(O)C(C)O

| product | reaction energy (kcal/mol) | kind |
|---|---|---|
| CCC(=O)C(C)O.O | 9.3 ± 0.3 | loss of water |
| CCC(C)C(=O)O.O | -7.9 ± 0.3 | loss of water |
| C=CC(O)(O)CC.O | 19.2 ± 0.3 | loss of water |
| CC.CC(O)C(=O)O | 2.0 ± 0.3 | loss of ethane |
| CCC(=O)O.CCO | 4.3 ± 0.3 | loss of ethanol |

C=C1/C(=C\C)C/C1=C\C#N

| product | reaction energy (kcal/mol) | kind |
|---|---|---|
| C=CC1=C(C)/C(=C/C#N)C1 | -6.0 ± 0.7 | [1,5] hydrogen shift |

C=C(C)C(C)(O)COP

| product | reaction energy (kcal/mol) | kind |
|---|---|---|
| C[C@H]1CPOC[C@]1(C)O | -24.6 ± 0.6 |  |
| C=C(C)/C(C)=C\OP.O | 11.9 ± 0.7 | loss of water |
| CC1(C)OC1(C)COP | 7.9 ± 0.6 |  |
| C=C(C)C(=C)COP.O | 13.3 ± 0.6 | loss of water |
| C/C(CO)=C(/C)COP | 6.5 ± 0.6 | [1,3] shift of a group |
| C=C(C)C(C)=O.COP | 10.6 ± 0.6 |  |

CC[C@]1(S)C[C@@H]1Br

| product | reaction energy (kcal/mol) | kind |
|---|---|---|
| C=CC(S)(Br)CC | -5.0 ± 0.5 |  |
| CCC(=S)CCBr | -12.2 ± 0.5 |  |
| CCC(=S)C(C)Br | -12.6 ± 0.5 |  |
| Br.CCC1(S)C=C1 | 44.1 ± 0.5 | loss of hydrogen bromide |
| CCC1=CC1Br.S | 38.2 ± 0.5 | loss of hydrogen sulfide |
| C/C=C1/CC1Br.S | 31.0 ± 0.5 | loss of hydrogen sulfide |
| CCC1=C(Br)C1.S | 44.6 ± 0.5 | loss of hydrogen sulfide |
| CC.S=C1CC1Br | 34.0 ± 0.5 | loss of ethane |

C=C1OC2(CNC2)N1C

| product | reaction energy (kcal/mol) | kind |
|---|---|---|
| C=C([O-])[N+](C)=C1CNC1 | 7.1 ± 0.7 | ring opening |
| C=C=O.CN=C1CNC1 | 6.6 ± 0.6 | retro-[2+2] cycloaddition |
| C=C=NC.O=C1CNC1 | 11.2 ± 0.6 | retro-[2+2] cycloaddition |
| C=C1OC(=C)N1C.C=N | 12.8 ± 0.6 | retro-[2+2] cycloaddition |

C=C(Cl)C(O)(CC)C(=C)C=O

| product | reaction energy (kcal/mol) | kind |
|---|---|---|
| C=C(Cl)C(=O)CC.C=C=CO | 37.7 ± 0.8 |  |
| C=C(Cl)[C@]1(CC)O[C@@H](O)C1=C | 13.0 ± 0.8 |  |
| C=C(Cl)C(=O)CC.C=CC=O | 12.9 ± 0.8 |  |
| C=C(C=O)C(=O)CC.C=CCl | 14.5 ± 0.8 |  |
| C=C(Cl)C(=O)C(=C)C=O.CC | 16.0 ± 0.8 | loss of ethane |

CSC1(C)CC(C)=C1C

| product | reaction energy (kcal/mol) | kind |
|---|---|---|
| C=C(C)/C(C)=C(\C)SC | -1.1 ± 0.6 | ring opening |
| C=C(C)/C(C)=C(/C)SC | -0.1 ± 0.6 | ring opening |
| C=S.CC1=C(C)C(C)C1 | 30.2 ± 0.6 |  |

C[C@H]1CC[C@H](Cl)SC1

| product | reaction energy (kcal/mol) | kind |
|---|---|---|
| CC1CC=CSC1.Cl | 15.7 ± 0.6 | loss of hydrogen chloride |
| CC(CS)C/C=C\Cl | 20.3 ± 0.6 |  |
| CC(C=S)CCCCl | 18.1 ± 0.6 |  |
| CC[C@H]1CC[C@H](Cl)S1 | 1.2 ± 0.6 |  |

C[C@H](/C(=N/N)P(N)S)[C@@H](N)O

| product | reaction energy (kcal/mol) | kind |
|---|---|---|
| CC(C=O)/C(=N/N)P(N)S.N | 11.2 ± 0.8 | loss of ammonia |
| CC(C=N)/C(=N/N)P(N)S.O | 15.8 ± 0.8 | loss of water |
| C[C@H]1[C@H](O)N[C@]1(NN)P(N)S | 18.6 ± 0.8 |  |
| CC/C(=N/N)P(N)S.NC=O | 2.4 ± 0.8 |  |

CCC(C)(CC(C)=O)SBr

| product | reaction energy (kcal/mol) | kind |
|---|---|---|
| CC/C(C)=C/C(C)=O.SBr | 23.9 ± 0.7 |  |
| CCC(C)(Br)SCC(C)=O | 2.2 ± 0.7 |  |
| C=C(CC)CC(C)=O.SBr | 26.4 ± 0.7 |  |
| C=C(O)CC(C)(CC)SBr | 11.5 ± 0.7 | [1,3] hydrogen shift |
| CC(=O)CC(C)(C)CSBr | -0.3 ± 0.7 |  |

N#CN(O)C#CN=O

| product | reaction energy (kcal/mol) | kind |
|---|---|---|
| N#CN=C=C(O)N=O | -56.1 ± 0.6 | [1,3] shift of a group |

C=C1CC(=O)S1.N=C1CCC1=N

| product | reaction energy (kcal/mol) | kind |
|---|---|---|
| N=C1CCC1(N)CC1=CC(=O)S1 | -16.4 ± 0.8 | addition |
| N=C1CCC(=N)C2(C1)CC(=O)S2 | -52.9 ± 0.8 |  |
| N=C1CC/C1=N/CC1CC(=O)S1 | -21.4 ± 0.8 | addition |